Computed activation energies (gas phase, no zero-point energy; relative to separate molecules; ±1.1 kcal/mol)

reaction, barrier (kcal/mol)
N#Cc1ccc(CN=C=S)cc1.O=CO>>N#Cc1ccc(C/N=C(/S)OC=O)cc1,26
N#Cc1ccc(CN=C=S)cc1.O=CO>>N#CC1=CCC(CN=C=S)(OC=O)C=C1,66